Calculated reactions (gas phase, electronic energies; closed-shell steps only)

{"reactant": "CNC(=O)C(N)C(F)F", "reactions_kj_mol": [{"product": "C/N=C(/O)C(N)C(F)F", "barrier": 198, "error": 3, "type": "[1,3] hydrogen shift"}, {"product": "CN[C@@]1(O)N[C@@H]1C(F)F", "barrier": 268, "error": 3}, {"product": "CN/C(O)=C(\\N)C(F)F", "barrier": 276, "error": 3, "type": "[1,3] hydrogen shift"}, {"product": "CNC(=O)/C(N)=C/F.F", "barrier": 279, "error": 3, "type": "loss of hydrogen fluoride"}, {"product": "CNC(=O)/C(N)=C\\F.F", "barrier": 295, "error": 3, "type": "loss of hydrogen fluoride"}, {"product": "COC(=N)C(N)C(F)F", "barrier": 324, "error": 3, "type": "[1,3] shift of a group"}]}


{"reactant": "N[C@@H](C(=O)NCS)[C@H]1CO1", "reactions_kj_mol": [{"product": "C=S.NC(=O)[C@H](N)[C@H]1CO1", "barrier": 205, "error": 3}, {"product": "N[C@@H](/C(O)=N\\CS)[C@H]1CO1", "barrier": 224, "error": 3, "type": "[1,3] hydrogen shift"}, {"product": "C=NC(=O)[C@H](N)[C@H]1CO1.S", "barrier": 252, "error": 3, "type": "loss of hydrogen sulfide"}, {"product": "CC(=O)C(N)C(=O)NCS", "barrier": 254, "error": 9}, {"product": "N/C(=C(/O)NCS)C1CO1", "barrier": 292, "error": 3, "type": "[1,3] hydrogen shift"}, {"product": "N[C@H]1C(=O)N(CS)C[C@H]1O", "barrier": 295, "error": 3}, {"product": "NCC1CO1.O=C=NCS", "barrier": 429, "error": 3}]}


{"reactant": "NCC(=O)NCC1CC1", "reactions_kj_mol": [{"product": "OC1(NCC2CC2)CN1", "barrier": 269, "error": 3}, {"product": "N/C=C(/O)NCC1CC1", "barrier": 277, "error": 3, "type": "[1,3] hydrogen shift"}, {"product": "C=CCCNC(=O)CN", "barrier": 303, "error": 9}, {"product": "C=C1CC1.N=C(O)CN", "barrier": 308, "error": 3}, {"product": "CCC/C=N\\C(=O)CN", "barrier": 317, "error": 3}, {"product": "C=C1CC1.NCC(N)=O", "barrier": 417, "error": 3}, {"product": "CN.O=C=NCC1CC1", "barrier": 441, "error": 3, "type": "loss of methylamine"}]}


{"reactant": "CC(=O)OCNC(=O)C(N)C(N)=O", "reactions_kj_mol": [{"product": "CC(=O)OCN=C=O.N/C=C(\\N)O", "barrier": 228, "error": 4}, {"product": "CC(=O)OCN1C(=O)C(N)C1=O.N", "barrier": 251, "error": 4, "type": "loss of ammonia"}, {"product": "C=C=O.NC(=O)C(N)C(=O)NCO", "barrier": 332, "error": 4, "type": "loss of ketene"}]}


{"reactant": "CC(C)(C)CNC(=O)C(N)[SiH3]", "reactions_kj_mol": [{"product": "CC(C)(C)CN/C(=C\\N)O[SiH3]", "barrier": 101, "error": 3, "type": "[1,3] shift of a group"}, {"product": "CC(C)(C)C/[NH+]=C(\\O)C(N)[SiH2-]", "barrier": 183, "error": 3, "type": "[1,4] hydrogen shift"}, {"product": "CC(C)(C)CN/C(O)=C(\\N)[SiH3]", "barrier": 249, "error": 3, "type": "[1,3] hydrogen shift"}, {"product": "CC(C)(C)CN=C=O.NC[SiH3]", "barrier": 352, "error": 3}]}


{"reactant": "NC(C(=O)NCCO)c1ccncc1", "reactions_kj_mol": [{"product": "N/C=C1\\C=CN=CC1.O=C=NCCO", "barrier": 294, "error": 4}, {"product": "NCc1ccncc1.O=C=NCCO", "barrier": 368, "error": 4}]}


{"reactant": "C#CCCNC(=O)CN", "reactions_kj_mol": [{"product": "C#CCC/N=C(/O)CN", "barrier": 209, "error": 3, "type": "[1,3] hydrogen shift"}, {"product": "C=C=C.C=NC(=O)CN", "barrier": 255, "error": 3}, {"product": "NCC1NCC=C=CO1", "barrier": 335, "error": 3}, {"product": "C#CC=C.NCC(N)=O", "barrier": 347, "error": 3}, {"product": "C#CCCN=C=O.CN", "barrier": 447, "error": 3, "type": "loss of methylamine"}]}


{"reactant": "NC(CCl)C(=O)NCCl", "reactions_kj_mol": [{"product": "C=NC(=O)C(N)CCl.Cl", "barrier": 175, "error": 3, "type": "loss of hydrogen chloride"}, {"product": "C=[NH+][C@@]([O-])(Cl)[C@H](N)CCl", "barrier": 196, "error": 3, "type": "[1,3] shift of a group"}, {"product": "C=C(N)C(=O)NCCl.Cl", "barrier": 263, "error": 3, "type": "loss of hydrogen chloride"}, {"product": "O[C@@]1(NCCl)N[C@H]1CCl", "barrier": 280, "error": 3}, {"product": "N/C(CCl)=C(/O)NCCl", "barrier": 294, "error": 3, "type": "[1,3] hydrogen shift"}, {"product": "NCCCl.O=C=NCCl", "barrier": 384, "error": 3}]}


{"reactant": "COCNC(=O)C(N)CCO", "reactions_kj_mol": [{"product": "COCN[C@@]1(O)N[C@@H]1CCO", "barrier": 276, "error": 3}, {"product": "COCN/C(O)=C(\\N)CCO", "barrier": 282, "error": 3, "type": "[1,3] hydrogen shift"}, {"product": "C=CC(N)C(=O)NCOC.O", "barrier": 294, "error": 3, "type": "loss of water"}, {"product": "C=O.COCNC(=O)C(C)N", "barrier": 401, "error": 3, "type": "loss of formaldehyde"}, {"product": "COCN=C=O.NCCCO", "barrier": 450, "error": 3}]}


{"reactant": "CC#CC(N)C(=O)NCC(C)(C)C", "reactions_kj_mol": [{"product": "CC#C[C@@H](N)[C@]1(O)CC(C)(C)CN1", "barrier": 354, "error": 4}]}


{"reactant": "N#CCCNC(=O)CN", "reactions_kj_mol": [{"product": "C=CC#N.N=C(O)CN", "barrier": 227, "error": 3}, {"product": "N#CCC/N=C(/O)CN", "barrier": 248, "error": 3, "type": "[1,3] hydrogen shift"}, {"product": "NCC1(O)N=C=CCN1", "barrier": 271, "error": 3}, {"product": "N#CCCNC1(O)CN1", "barrier": 284, "error": 3}, {"product": "N#CCCN/C(O)=C\\N", "barrier": 287, "error": 3, "type": "[1,3] hydrogen shift"}, {"product": "C=C=N.C=NC(=O)CN", "barrier": 301, "error": 3}, {"product": "CN.N#CCCN=C=O", "barrier": 379, "error": 3, "type": "loss of methylamine"}]}


{"reactant": "CNC(=O)C(N)Oc1ccccc1", "reactions_kj_mol": [{"product": "CNC(=O)C=N.O=C1C=CC=CC1", "barrier": 181, "error": 4}]}